Calculated reactions (electronic energies, gas phase; relative to separate molecules; products apart, ions in contact; closed-shell steps only)

C=C/[CH:3]=[CH:4]/OC.O=C(O)CCC(=O)[N:1]=[N+]=[N-:2] → C=C[C@@H:3]1[N:2]=N[N:1](C(=O)CCC(=O)O)[C@H:4]1OC ([3+2] cycloaddition): formed N1–C4, N2–C3; Ea = 0.95 ± 0.05 eV, ΔE = -1.08 ± 0.05 eV

Cn1n[n:1]c([NH2:2])c1CN → Cn1n[nH+:1]c([NH-:2])c1CN ([1,3] hydrogen shift): broken N2–H3; formed N1–H3; Ea = 2.81 ± 0.03 eV, ΔE = 1.07 ± 0.03 eV

NC[c:3]1c(N)nn[n:2]1[CH3:1] → NC[C:3]1([CH3:1])C(N)=NN=[N:2]1 ([1,5] shift of a group): broken C1–N2; formed C1–C3; Ea = 2.84 ± 0.03 eV, ΔE = 0.30 ± 0.03 eV

C[n:1]1c(CN)[c:4]([NH2:5])[n:3][n:2]1 → C/[N:1]=C(\CN)[CH:4]=[NH:5].[N:2]#[N:3] (loss of nitrogen): broken N1–N2, N3–C4, N5–H6; formed C4–H6; Ea = 3.82 ± 0.09 eV, ΔE = -0.72 ± 0.03 eV

Cn1c([CH2:2]N)c(N)n[n:1]1 → CN1/C(=[CH:2]\N)C(N)=N[NH:1]1 ([1,5] hydrogen shift): broken C2–H3; formed N1–H3; Ea = 4.41 ± 0.03 eV, ΔE = 1.07 ± 0.03 eV

O=C(O)CC[C:1](=O)[Cl:2].[CH2-][S+:3](C)[CH3:4] → O=C(O)CC[C:1](=O)[CH3:4].[CH2-][S+:3](C)[Cl:2] (exchange): broken C1–Cl2, S3–C4; formed C1–C4, Cl2–S3; Ea = 1.87 ± 0.04 eV, ΔE = -0.85 ± 0.04 eV

C1=C[CH:2](C2CC2)[CH:1]=C1 → C1=C[CH2:1][C:2](C2CC2)=C1 ([1,5] hydrogen shift): broken C2–H3; formed C1–H3; Ea = 1.18 ± 0.01 eV, ΔE = -0.12 ± 0.01 eV

C1=[CH:1]C([CH:3]2C[CH2:4]2)[CH:2]=C1 → C1=C[C@@H:2]2[C@@H]3[C@H:1]1[CH2:4]C[C@@H:3]32 (rearrangement): broken C3–C4; formed C1–C4, C2–C3; Ea = 2.82 ± 0.09 eV, ΔE = -0.47 ± 0.01 eV

C1=C[CH:2]=[CH:1]C1C1C[CH2:3]1 → C1=C[C@H:2]2[CH2:1][C@@H]1[C@@H]1C[C@@H:3]12 (rearrangement): broken C3–H4; formed C1–H4, C2–C3; Ea = 3.03 ± 0.09 eV, ΔE = 0.05 ± 0.01 eV

C1=C[CH:2]([CH:3]2C[CH2:4]2)C=[CH:1]1 → C1=C[CH:2]=C[CH2:1]1.C1[CH:3]=[CH:4]1 (fragmentation): broken C2–C3, C4–H5; formed C1–H5; Ea = 3.13 ± 0.02 eV, ΔE = 2.20 ± 0.01 eV

CC(CN)([N:1](C)SN)[SH:2] → CC(CN)([NH+:1](C)SN)[S-:2] ([1,3] hydrogen shift): broken S2–H3; formed N1–H3; Ea = 1.47 ± 0.03 eV, ΔE = 0.75 ± 0.03 eV

CN(SN)[C:1](C)([SH:2])[CH2:3]N → CN(SN)[C:1](C)=[S:2].N[CH3:3] (loss of methylamine): broken C1–C3, S2–H4; formed C3–H4; Ea = 3.15 ± 0.03 eV, ΔE = 0.36 ± 0.03 eV

C[N:1](SN)[C:2](C)([SH:3])[CH2:4]N → C[NH+:1](SN)/[C:2](C)=[CH:4]\N.[SH-:3] (fragmentation): broken C2–S3, C4–H5; formed N1–H5; Ea = 3.37 ± 0.03 eV, ΔE = 1.75 ± 0.03 eV

CN(SN)[C:1](CN)([CH3:2])[SH:3] → CN(SN)[C:1](CN)=[S:3].[CH4:2] (loss of methane): broken C1–C2, S3–H4; formed C2–H4; Ea = 3.51 ± 0.03 eV, ΔE = 0.25 ± 0.03 eV

C1=C[CH:2](C2CCC2)[CH:1]=C1 → C1=C[CH2:1][C:2](C2CCC2)=C1 ([1,5] hydrogen shift): broken C2–H3; formed C1–H3; Ea = 1.18 ± 0.02 eV, ΔE = -0.10 ± 0.02 eV

C1=C[CH:2]([CH:3]2CC[CH2:4]2)C=[CH:1]1 → C1=C[CH:2]=C[CH2:1]1.C1C[CH:4]=[CH:3]1 (fragmentation): broken C2–C3, C4–H5; formed C1–H5; Ea = 2.49 ± 0.02 eV, ΔE = 1.24 ± 0.02 eV

C1=CC([CH:1]2[CH2:2][CH2:3][CH2:4]2)C=C1 → C1=CC([CH:1]=[CH2:4])C=C1.[CH2:2]=[CH2:3] (retro-[2+2] cycloaddition): broken C1–C2, C3–C4; Ea = 3.00 ± 0.09 eV, ΔE = 0.99 ± 0.02 eV

C1=C[CH:1]([CH:2]2CC[CH2:3]2)C=C1 → C1=C[C:1](=[CH:2]CC[CH3:3])C=C1 (rearrangement): broken C1–H4, C2–C3; formed C3–H4; Ea = 3.36 ± 0.02 eV, ΔE = -0.50 ± 0.02 eV

C[C:1](N=[N+]=[N-])=[O:2].[N+](#[CH:3])[O-:4] → C[C:1]1(N=[N+]=[N-])[O:2][CH:3]=N[O:4]1 ([3+2] cycloaddition): formed C1–O4, O2–C3; Ea = 0.87 ± 0.03 eV, ΔE = -1.14 ± 0.03 eV

C[C:1](N=[N+]=[N-])=[O:2].[N+](#[CH:3])[O-:4] → C[C:1]1(N=[N+]=[N-])[O:2][O:4]N=[CH:3]1 ([3+2] cycloaddition): formed C1–C3, O2–O4; Ea = 1.43 ± 0.03 eV, ΔE = 1.17 ± 0.03 eV

c1ccc(Oc2cn[n:2][nH:1]2)cc1 → c1ccc(Oc2cn[nH:2][n:1]2)cc1 ([1,5] hydrogen shift): broken N1–H3; formed N2–H3; Ea = 2.08 ± 0.04 eV, ΔE = -0.24 ± 0.04 eV

c1ccc(O[c:1]2cnn[nH:2]2)cc1 → C1=NN=[N:2][CH:1]1Oc1ccccc1 ([1,5] hydrogen shift): broken N2–H3; formed C1–H3; Ea = 2.58 ± 0.04 eV, ΔE = 1.09 ± 0.04 eV

C[C@H]1C(=O)[C@@H](C)[C@@H:3]2[C@H:1]1[O:2]2 → C[C@H]1C(=O)[C@@H](C)[CH2:3][C:1]1=[O:2] (rearrangement): broken C1–H4, O2–C3; formed C3–H4; Ea = 2.88 ± 0.09 eV, ΔE = -0.98 ± 0.02 eV

C[C@H:1]1[C@H]2O[C@H]2[C@@H:3](C)[C:2]1=O → C[C:1]([C@H]1O[C@H]1[CH2:3]C)=[C:2]=O (rearrangement): broken C1–H4, C2–C3; formed C3–H4; Ea = 3.40 ± 0.02 eV, ΔE = 1.10 ± 0.02 eV

C[C@@H]1C(=[O:1])[C@H:2](C)[C@@H]2O[C@H]12 → C[C@@H]1C([OH:1])=[C:2](C)[C@@H]2O[C@H]12 ([1,3] hydrogen shift): broken C2–H3; formed O1–H3; Ea = 3.41 ± 0.02 eV, ΔE = 0.56 ± 0.02 eV

FC(F)(F)O[CH:2]1C=CC=[CH:1]1 → FC(F)(F)O[C:2]1=CC=C[CH2:1]1 ([1,5] hydrogen shift): broken C2–H3; formed C1–H3; Ea = 1.28 ± 0.03 eV, ΔE = -0.18 ± 0.03 eV

F[C:4](F)([O:3][CH:2]1C=C[CH:1]=C1)[F:5] → C1=C[CH:2]=C[CH:1]1[F:5].F[C:4](F)=[O:3] (fragmentation): broken C2–O3, C4–F5; formed C1–F5; Ea = 2.80 ± 0.03 eV, ΔE = 0.53 ± 0.03 eV

C1=C[CH:3]=[CH:4]C1.O=C(CCF)[N:1]=[N+]=[N-:2] → O=C(CCF)[N:1]1N=[N:2][C@H:4]2CC=C[C@@H:3]12 ([3+2] cycloaddition): formed N1–C3, N2–C4; Ea = 0.87 ± 0.04 eV, ΔE = -1.26 ± 0.04 eV

C1=C[CH:3]=[CH:4]C1.O=C(CCF)[N:1]=[N+]=[N-:2] → O=C(CCF)[N:1]1N=[N:2][C@@H:3]2C=CC[C@H:4]12 ([3+2] cycloaddition): formed N1–C4, N2–C3; Ea = 0.94 ± 0.04 eV, ΔE = -1.27 ± 0.04 eV

C1=C[CH:4]=C[CH2:3]1.O=C(CCF)N=[N+:1]=[N-:2] → [O-]/C(CCF)=N\[N+:1](=[NH:2])[CH:4]1C=C[CH:3]=C1 (addition): broken C3–H5; formed N1–C4, N2–H5; Ea = 1.94 ± 0.04 eV, ΔE = 0.34 ± 0.04 eV

CCC(=[NH:1])[CH2:2][CH:3](CC)[CH3:4] → CCC([NH2:1])=[CH2:2].CC[CH:3]=[CH2:4] (fragmentation): broken C2–C3, C4–H5; formed N1–H5; Ea = 2.75 ± 0.03 eV, ΔE = 1.19 ± 0.03 eV

CCC(=[NH:1])[CH2:2]C(C)CC → CC/C([NH2:1])=[CH:2]/C(C)CC (rearrangement): broken C2–H3; formed N1–H3; Ea = 3.42 ± 0.03 eV, ΔE = 0.09 ± 0.03 eV

CCC(C)[CH2:3][C:1](CC)=[NH:2] → CCC(C)[CH3:3].CC[C:1]#[N:2] (fragmentation): broken C1–C3, N2–H4; formed C3–H4; Ea = 4.30 ± 0.03 eV, ΔE = 0.20 ± 0.03 eV

CCC(C)C[C:2]([CH2:1]C)=[NH:3] → CCC(C)C[C:2]#[N:3].C[CH3:1] (loss of ethane): broken C1–C2, N3–H4; formed C1–H4; Ea = 4.32 ± 0.03 eV, ΔE = 0.16 ± 0.03 eV